Lowest calculated barriers found (electronic energies, gas phase; relative to the pair in contact; products in contact; closed-shell steps only; from a machine-learned potential, ±3 kJ/mol)

From C=CO[Si](C)(C)CC.[Cl-]
1. C=CC.CC[Si](C)([O-])Cl; barrier 271 kJ/mol, ΔE -39 kJ/mol